Calculated reactions (gas phase, no zero-point energy; relative to separate molecules; closed-shell steps only)

reaction, barrier (kJ/mol)
CC[SiH2]C(CO)OC>>CC[SiH](CCO)OC,255 ± 2
CC[SiH2]C(CO)OC>>C=C(OC)[SiH2]CC.O,291 ± 2
CC[SiH2]C(CO)OC>>CC/[SiH]=C\CO.CO,307 ± 2
CC[SiH2]C(CO)OC>>C=O.CC[SiH2]COC,409 ± 2
O=C(F)C1=CNO1.[O-]C1=C2[S+]3OC23CN1>>O=C1NCC2(N/C=C(\[O-])C(=O)F)O[S+]=C12,72 ± 4
O=C(F)C1=CNO1.[O-]C1=C2[S+]3OC23CN1>>O=C(F)[C@@H]1ON[C@H]1OC1=NC[C@@]23O[S+]2[C-]13,136 ± 4
O=C(F)C1=CNO1.[O-]C1=C2[S+]3OC23CN1>>O=C(F)[C@@]1(OC2=NC[C@]34O[S+]3[C-]24)CNO1,155 ± 4
O=C(F)C1=CNO1.[O-]C1=C2[S+]3OC23CN1>>[O-]C1=C2[S+]3O[C@@]23CN1[C@@H]1NO/C1=C(/O)F,159 ± 4
CC[C@@H]1N[C@@H](CN)O[C@@H]1O>>CC[C@@H](C=O)N[C@H](O)CN,195 ± 3
CC[C@@H]1N[C@@H](CN)O[C@@H]1O>>CC[C@@H]1N[C-](C[NH3+])O[C@@H]1O,298 ± 3
CC[C@@H]1N[C@@H](CN)O[C@@H]1O>>C/C=C/[C@@H](O)O[C@@H](N)CN,316 ± 3
CC(C)P(C)C(=N)C(C)(C)C>>CC(=N)C(C)(C)P(C)C(C)C,321 ± 3
CC(C)P(C)C(=N)C(C)(C)C>>C.CC(C)P1=NC=1C(C)(C)C,372 ± 9
CC(C)P(C)C(=N)C(C)(C)C>>CC(C)C.CC(C)P(C)C#N,410 ± 9